Easiest reactions found, calculated (gas phase, electronic energies; products apart; machine-learned potential, ±2 kJ/mol)

{
 "reactant": "N[SiH2]CCC(=O)O",
 "reactions_kj_mol": [
  {
   "product": "N[Si@@H]1CC[C@H](O)O1",
   "barrier": 175,
   "reaction_energy": -96
  },
  {
   "product": "N[Si@@H]1CC[C@@H](O)O1",
   "barrier": 175,
   "reaction_energy": -93
  },
  {
   "product": "N[SiH]1CCC(=O)O1.[H][H]",
   "barrier": 192,
   "reaction_energy": -43,
   "type": "loss of hydrogen"
  },
  {
   "product": "OC1(O)CC[SiH2]N1",
   "barrier": 202,
   "reaction_energy": 50
  },
  {
   "product": "O.O=C1CC[SiH2]N1",
   "barrier": 228,
   "reaction_energy": 26,
   "type": "loss of water"
  },
  {
   "product": "CCC(=O)O[SiH2]N",
   "barrier": 258,
   "reaction_energy": -108
  },
  {
   "product": "N[SiH2]CC=C(O)O",
   "barrier": 321,
   "reaction_energy": 96,
   "type": "[1,3] hydrogen shift"
  }
 ]
}